[4+2] cycloaddition: 19 computed examples (gas phase, no zero-point energy; relative to separate molecules; from a machine-learned potential, ±4 kJ/mol)

(barrier; kJ/mol)
C1=CCCNN=1.ClC1=CCC=C1>>ClC1=C[C@@H]2C[C@H]1[C@H]1CCNN=C21  13
C=C(N)C(N)=S.O=C(Br)C(O)F>>NC1=C(N)S[C@@](Br)([C@@H](O)F)OC1  75
C=C1NC1=O.FC1=CCN=N1>>O=C1N[C@@]12C[C@H]1CN2N=C1F  79
C1=CCC=C1.c1coc(C2CN2)c1>>C1=C[C@@H]2[C@@H]3C=C[C@@]([C@H]4CN4)(O3)[C@@H]2C1  101
C#CC1CN1.C=CC(=C)OC>>COC1=CCC=C(C2CN2)C1  107
C/C=C/CF.C=C(F)C12[CH-][S+]1O2>>CC1C(CF)C[C-](F)C23O[S+]2C13  109
C=CC=C.C=CCC1CN1>>C1=CC[C@@H](C[C@H]2CN2)CC1  110
C=CC(=C)C.CC#CC1CN1>>CC1=CCC(C)=C(C2CN2)C1  117
CC#CC1CN1.c1ccoc1>>CC1=C([C@@H]2CN2)[C@H]2C=C[C@@H]1O2  120
C#CCC1CN1.c1ccncc1>>C1=C[C@@H]2C=N[C@H]1C=C2C[C@H]1CN1  144
C1=CCC=C1.c1ccc(CC2CN2)cc1>>C1=C[C@@H]2[C@H](C=C1C[C@H]1CN1)[C@@H]1C=C[C@H]2C1  148
c1ccncc1.c1csc(C2CN2)c1>>C1=C[C@@H]2N=C[C@H]1[C@@H]1C=C([C@@H]3CN3)S[C@@H]12  158
C=COC.COc1ccc(C2CN2)cc1>>COC1=C[C@@H]2C([C@H]3CN3)=C[C@H]1C[C@H]2OC  164
C=COC.Clc1ccc(C2CN2)cc1>>CO[C@@H]1C[C@]2([C@H]3CN3)C=C[C@@]1(Cl)C=C2  164
C=CC(=C)OC.c1ccc(C2CN2)cc1>>COC1=CC[C@@H]2C=CC([C@@H]3CN3)=C[C@@H]2C1  171
Fc1ccc(C2CN2)cc1.c1c[nH]cn1>>F[C@]12C=C[C@]([C@@H]3CN3)(C=C1)[C@H]1NC=N[C@H]12  175
C=COC.Clc1ccc(C2CN2)cc1>>CO[C@@H]1C[C@]2(Cl)C=C[C@@]1([C@H]1CN1)C=C2  176
Cc1ccc(C2CN2)cc1.c1ccoc1>>C[C@]12C=C[C@]([C@@H]3CN3)(C=C1)[C@H]1OC=C[C@H]12  182
COC(=O)C1CN1.c1c[nH]cn1>>CO[C@@]1([C@H]2CN2)O[C@H]2N=C[C@@H]1N2  189